Calculated reactions, lowest barriers found (gas phase, electronic energies; products apart; from a machine-learned potential, ±0.6 kcal/mol)

From COC(OC=O)PO

| product | reaction energy (kcal/mol) | barrier (kcal/mol) | kind |
|---|---|---|---|
| CO/C=P\O.O=CO | 10.5 | 39.9 | loss of formic acid |
| CO[C@@H]1O[C@@H](O)OP1 | 3.4 | 40.9 |  |
| COC=O.O=CPO | 7.4 | 53.1 |  |
| COC1OCOP1O | -17.3 | 53.8 |  |
| CO.O=CO/C=P\O | 15.7 | 61.1 | loss of methanol |
| CO.O=CO/C=P/O | 19.6 | 61.2 | loss of methanol |
| COC(=P)OC=O.O | 26.4 | 67.8 | loss of water |

* * *

From C[Se](=O)CCC#N

| product | reaction energy (kcal/mol) | barrier (kcal/mol) | kind |
|---|---|---|---|
| C=CC#N.C[Se]O | 1.9 | 20.6 |  |
| C[Se]CC=C=NO | 31.3 | 132.0 |  |

* * *

From CC[B-]1(C2COC2)C[SH+]1

| product | reaction energy (kcal/mol) | barrier (kcal/mol) | kind |
|---|---|---|---|
| C=S.CCBC1COC1 | 42.6 | 43.1 |  |
| C=CCOB(CC)CS | -40.4 | 50.4 |  |
| C=CB(CC)CS.C=O | 8.5 | 58.4 | loss of formaldehyde |
| CCB(SC)C1COC1 | -17.4 | 71.5 |  |
| C=C(CO)B(CC)CS | -12.3 | 72.8 |  |